Computed reactions and their energies (electronic energies, gas phase; products apart; closed-shell steps only; ±0.9 kcal/mol)

**CS(=O)(=O)C(N)C(=O)NCC(=O)O**
→ CS(=O)(=O)/C(N)=C(\O)NCC(=O)O: ΔE 14 kcal/mol  ([1,3] hydrogen shift)
→ C=S(=O)(O)C(N)C(=O)NCC(=O)O: ΔE 47 kcal/mol  ([1,3] hydrogen shift)
→ CS(=O)(=O)CN.O=C=NCC(=O)O: ΔE 21 kcal/mol